[R]CC(O)(O)C(=O)O (loss of water): computed barriers against R (electronic energies, gas phase; products apart; lowest routes found; ±0.7 kcal/mol)

R = carbamoyl: NC(=O)CC(O)(O)C(=O)O → NC(=O)CC(=O)C(=O)O.O

| R | barrier relative to R = H (kcal/mol) | reaction energy (kcal/mol) |
|---|---|---|
| carbamoyl | -3 | +14 |
| bromo | -1 | +12 |
| H | 0 | +9 |
| trifluoromethoxy | 0 | +17 |
| difluoromethyl | 0 | +10 |
(R = H: 45 kcal/mol)